[2+2] cycloaddition: 4 computed examples (electronic energies, gas phase; relative to separate molecules; machine-learned potential, ±3 kJ/mol)

reaction energy, barrier in kJ/mol
- S=C=C1CCC1.[O-]/C=C1\OC=[S+]1 → [O-]/C=C1\OC2C(=C3CCC3)S[S+]12: -111, 27
- C=C(C#N)C#N.NC=C=CS → N#CC1(C#N)C/C(=C\N)C1S: -153, 32
- NC1C=C(O)C1.O=C=CNS → N[C@H]1C[C@@]2(O)[C@@H](NS)C(=O)[C@@H]12: -135, 40
- O=C=CC1NO1.OCCC=C=S → O=C1[C@H](CCO)C(=S)[C@H]1[C@H]1NO1: -119, 81